Lowest calculated barriers found (gas phase, no zero-point energy; reactants and products apart; closed-shell steps only; machine-learned potential)

{"reactant": "C#CCC/N=C(\\CO)OC", "reactions_kcal_mol": [{"product": "C=C=CC(CO)(N=C)OC", "reaction_energy": 11, "barrier": 40, "error": 1, "type": "[3,3] sigmatropic shift"}, {"product": "C#CC.C=N/C(=C/O)OC", "reaction_energy": 31, "barrier": 77, "error": 1}, {"product": "COC1(CO)C=C2CCN21", "reaction_energy": 29, "barrier": 79, "error": 1}, {"product": "C=C1CC1/N=C(\\CO)OC", "reaction_energy": 6, "barrier": 80, "error": 2}, {"product": "C#CC/C=N/C(=C)OC.O", "reaction_energy": 15, "barrier": 84, "error": 1, "type": "loss of water"}]}

{"reactant": "C/N=C(\\C[SiH3])OC", "reactions_kcal_mol": [{"product": "C=C=NC.CO[SiH3]", "reaction_energy": 16, "barrier": 48, "error": 1}, {"product": "C/[NH+]=C(\\C[SiH2-])OC", "reaction_energy": 39, "barrier": 64, "error": 1, "type": "[1,4] hydrogen shift"}, {"product": "C=NC(=C)OC.[SiH4]", "reaction_energy": 39, "barrier": 64, "error": 1}, {"product": "CN=C=C[SiH3].CO", "reaction_energy": 32, "barrier": 73, "error": 1, "type": "loss of methanol"}]}

{"reactant": "C/N=C(/Cc1ccc(C(F)(F)F)cc1)OC", "reactions_kcal_mol": [{"product": "C.C=NC(=O)Cc1ccc(C(F)(F)F)cc1", "reaction_energy": 0, "barrier": 67, "error": 1, "type": "loss of methane"}]}

{"reactant": "CC(C=N)C=O.CC(O)C(=N)Cl", "reactions_kcal_mol": [{"product": "C/C(C=N)=C/O.CC(O)C(=N)Cl", "reaction_energy": -5, "barrier": 32, "error": 1}, {"product": "C[C@H](O)/C(Cl)=N/[C@@H](O)[C@H](C)C=N", "reaction_energy": -14, "barrier": 41, "error": 1, "type": "addition"}]}

{"reactant": "C=CC(=N)C(=O)OCO", "reactions_kcal_mol": [{"product": "C=CC(=N)C(=O)O.C=O", "reaction_energy": 17, "barrier": 24, "error": 1, "type": "loss of formaldehyde"}, {"product": "C=CC1=NC1(O)OCO", "reaction_energy": 42, "barrier": 64, "error": 1}, {"product": "C=CC(N)=C=O.O=CO", "reaction_energy": 21, "barrier": 67, "error": 1, "type": "loss of formic acid"}, {"product": "C=CC#N.OCO.[C-]#[O+]", "reaction_energy": 21, "barrier": 69, "error": 1}]}

{"reactant": "C1=CSCCC1.CCCC1=CN1", "reactions_kcal_mol": [{"product": "CCCC1=N[C@H]1[C@H]1CCCCS1", "reaction_energy": -60, "barrier": 15, "error": 1, "type": "addition"}, {"product": "CCC[C@]1([C@H]2CCCSC2)C=N1", "reaction_energy": -52, "barrier": 20, "error": 1, "type": "addition"}, {"product": "CCC[C@]1([C@H]2C=CSCC2)[CH-][NH2+]1", "reaction_energy": -11, "barrier": 50, "error": 1, "type": "addition"}]}

{"reactant": "COC(=O)C/C(=N\\CC1CC1)OC", "reactions_kcal_mol": [{"product": "CO.COC(=O)C=C=NCC1CC1", "reaction_energy": 31, "barrier": 68, "error": 1, "type": "loss of methanol"}]}

{"reactant": "CC(C)SC(C)(F)CN", "reactions_kcal_mol": [{"product": "C/C(=C/N)SC(C)C.F", "reaction_energy": 8, "barrier": 52, "error": 1, "type": "loss of hydrogen fluoride"}, {"product": "C=C(CN)SC(C)C.F", "reaction_energy": 17, "barrier": 54, "error": 1, "type": "loss of hydrogen fluoride"}, {"product": "C=N.CC(C)SC(C)F", "reaction_energy": 25, "barrier": 109, "error": 1}]}

{"reactant": "C=CC(C)(C)C#COC", "reactions_kcal_mol": [{"product": "C#C.COC=C=C(C)C", "reaction_energy": 28, "barrier": 66, "error": 1, "type": "loss of acetylene"}, {"product": "COC1=C(C)C(C)=CC1", "reaction_energy": -47, "barrier": 67, "error": 1}, {"product": "CO[C]C1C=CC1(C)C", "reaction_energy": 34, "barrier": 72, "error": 2}]}

{"reactant": "NC(O)(Cl)C1(N=O)CC1", "reactions_kcal_mol": [{"product": "Cl.NC(=O)C1(N=O)CC1", "reaction_energy": -7, "barrier": 8, "error": 1, "type": "loss of hydrogen chloride"}, {"product": "Cl.N=C(O)C1(N=O)CC1", "reaction_energy": 7, "barrier": 16, "error": 1, "type": "loss of hydrogen chloride"}, {"product": "N.O=NC1(C(=O)Cl)CC1", "reaction_energy": 7, "barrier": 36, "error": 1, "type": "loss of ammonia"}]}

{"reactant": "NO[C@@]12C[Si@H]1C2", "reactions_kcal_mol": [{"product": "C=[SiH]C(=C)ON", "reaction_energy": 1, "barrier": 42, "error": 1}, {"product": "C1=C2C[SiH]12.NO", "reaction_energy": 29, "barrier": 84, "error": 1}]}

{"reactant": "COCC/C(=N\\CC=O)OC", "reactions_kcal_mol": [{"product": "COCCC1(OC)N=CCO1", "reaction_energy": -2, "barrier": 56, "error": 1}, {"product": "COC[C@H]1C(OC)=NC[C@H]1O", "reaction_energy": -12, "barrier": 80, "error": 1}, {"product": "C=O.COCC[C]NCC=O", "reaction_energy": 59, "barrier": 90, "error": 1, "type": "loss of formaldehyde"}, {"product": "C.CO/C(CC=O)=N/CC=O", "reaction_energy": 0, "barrier": 91, "error": 2, "type": "loss of methane"}]}